Calculated barriers (gas phase, no zero-point energy)

From C=C1CC=CP(Br)S1

| product | barrier (kcal/mol) |
|---|---|
| S=C1CC=CP(Br)C1 | 29.9 ± 0.6 |
| Br.C=C1C=CC=PS1 | 43.1 ± 0.6 |
| S=C1CC(/C=P/Br)C1 | 48.0 ± 0.6 |
| BrP1C=C[C@@H]2C[C@@H]2S1 | 69.6 ± 2.1 |
| C#CC/C=C\P(S)Br | 81.9 ± 0.6 |
| BrP1C=CCC=CS1 | 98.6 ± 0.6 |